Computed activation energies (gas phase, no zero-point energy; relative to separate molecules; closed-shell steps only; machine-learned potential)

CC(=O)NCP.CCCPC

| product | barrier (kJ/mol) | kind |
|---|---|---|
| CCCP(C)OC(C)NCP | 278 ± 3 | addition |
| CC=O.CCCP(C)NCP | 321 ± 3 |  |
| CC[C@@H](PC)[C@](C)(O)NCP | 324 ± 3 | addition |
| CPC[C@@H](C)[C@@](C)(O)NCP | 344 ± 3 | addition |


ClCC1=CON1

| product | barrier (kJ/mol) | kind |
|---|---|---|
| N=C(C=O)CCl | 82 ± 2 | ring opening |
| ClCC1[C]ON1 | 259 ± 2 | [1,2] hydrogen shift |


C=C(O)/N=C/C.NC1=NOS1

| product | barrier (kJ/mol) | kind |
|---|---|---|
| C/C=N/C(C)=O.N=C1NOS1 | 76 ± 3 |  |
| C[C@@H]1N=C(O)C[C@]2(N)SON12 | 149 ± 3 | [4+2] cycloaddition |


CC1OCC=C1N

| product | barrier (kJ/mol) | kind |
|---|---|---|
| C=C[C@@]1(N)O[C@H]1C | 225 ± 2 | [1,3] shift of a group |
| C=C[C@@]1(N)O[C@@H]1C | 240 ± 2 | [1,3] shift of a group |
| C=C/C(N)=C\CO | 284 ± 2 |  |
| CC1OCCC1=N | 306 ± 2 | [1,3] hydrogen shift |
| C.Nc1ccoc1 | 313 ± 2 | loss of methane |


CN(C)CON(C)P

| product | barrier (kJ/mol) | kind |
|---|---|---|
| CN=[PH2]OCN(C)C | 201 ± 3 | [1,2] shift of a group |
| CN(C)CO.CN=P | 206 ± 2 |  |
| CN(C)C=O.CNP | 300 ± 2 |  |


NPS[C@@]1(O)C[C@@H]1F

| product | barrier (kJ/mol) | kind |
|---|---|---|
| CC(F)C(=O)SPN | 194 ± 9 |  |
| NPC(F)CC(O)=S | 233 ± 2 |  |
| NPS.O=C1CC1F | 248 ± 2 |  |
| N=P.O[C@]1(S)C[C@@H]1F | 261 ± 2 |  |
| F.NPSC1CC1=O | 290 ± 3 | loss of hydrogen fluoride |
| F.NPSC1(O)C=C1 | 331 ± 2 | loss of hydrogen fluoride |


CC(C)[C@@]1(Cl)CC[C@@H]1N

| product | barrier (kJ/mol) | kind |
|---|---|---|
| CC(C)C1=CCC1N.Cl | 220 ± 3 | loss of hydrogen chloride |
| CCC(Cl)(C=N)C(C)C | 287 ± 9 |  |
| CC(C)C1(Cl)C=CC1.N | 310 ± 3 | loss of ammonia |
| CC(C)C(Cl)CCC=N | 363 ± 3 |  |


BCC1(C)C[SiH2]1

| product | barrier (kJ/mol) | kind |
|---|---|---|
| B/C=C(/C)C[SiH3] | 110 ± 2 |  |
| CC1([SiH3])CBC1 | 140 ± 2 |  |
| BCC(=C)[SiH2]C | 251 ± 9 |  |
| B/C=C(/C)[SiH2]C | 277 ± 9 |  |


CC/C(F)=N/C(C)C

| product | barrier (kJ/mol) | kind |
|---|---|---|
| C=CC.CCC(=N)F | 319 ± 2 | loss of propene |
| CC[C@@H](F)N1C[C@@H]1C | 393 ± 9 |  |


C=CN(C)PC

| product | barrier (kJ/mol) | kind |
|---|---|---|
| C/C=N\C.C=P | 225 ± 2 |  |
| CC/C=[N+](/C)[PH-] | 289 ± 2 | [1,4] shift of a group |


OCC(=CF)CO

| product | barrier (kJ/mol) | kind |
|---|---|---|
| C=C(CO)C(O)F | 271 ± 2 | [1,3] shift of a group |
| O/C=C(\CO)CF | 290 ± 2 | [1,3] hydrogen shift |
| OCC1(CF)CO1 | 298 ± 2 |  |
| FC=C1COC1.O | 306 ± 9 | loss of water |
| F.OCC1=COC1 | 343 ± 2 | loss of hydrogen fluoride |
| O=CC(CO)CF | 360 ± 3 |  |


NCSCN=C=O

| product | barrier (kJ/mol) | kind |
|---|---|---|
| C=NC(N)=O.C=S | 186 ± 2 |  |
| C=N.O=C=NCS | 202 ± 2 |  |
| C=NC=O.NC=S | 203 ± 2 |  |
| O=C1NCSCN1 | 242 ± 2 |  |
| NC1SCN=C1O | 343 ± 2 |  |